Calculated relative energies of isomers, kJ/mol (gas phase, electronic energies; best shapes found; ±2 kJ/mol)

C/C(O)=C/C(N)=O  0
CC(=O)CC(N)=O  7
CC(=O)/C=C(\N)O  48
C=C(O)CC(N)=O  50
CC(=O)CC(=N)O  60
C=C1CC(N)(O)O1  164

C=C/C=C\CCS(C)=O  0
CS(=O)C/C=C/C1CC1  34
CS(=O)/C=C/CC1CC1  39
C[S+]1[CH-]CC(C2CC2)O1  148
[CH2-][S+](O)C/C=C/C1CC1  151